Computed barriers and reaction energies (electronic energies, gas phase; closed-shell steps only; ±0.6 kcal/mol)

reactant: C[C@@H]1CC[PH:1][C@H:2](C)[CH2:3]1
product: CC(CC/[P:1]=[CH:2]/C)[CH3:3]
bonds: broken P1–H4, C2–C3; formed C3–H4
barrier: 96.2 kcal/mol
reaction energy: 21.0 kcal/mol

reactant: C[C@H]1C[C@@H](C)[PH:3][CH2:2][CH2:1]1
product: CC(CC(C)[P:3]=[CH2:2])[CH3:1]
bonds: broken C1–C2, P3–H4; formed C1–H4
barrier: 98.3 kcal/mol
reaction energy: 22.1 kcal/mol